Calculated reactions, lowest barriers found (gas phase, no zero-point energy; reactants and products apart; ±0.5 kcal/mol)

Reactions of Br.CSC1CS1
→ CSC(S)CBr: activation energy 43 kcal/mol; energy change -17 kcal/mol

---

Reactions of Br.FC(F)C1CS1
→ FC(F)C(S)CBr: activation energy 41 kcal/mol; energy change -17 kcal/mol
→ FC(F)C(Br)CS: activation energy 45 kcal/mol; energy change -17 kcal/mol
→ FC(F)CCSBr: activation energy 61 kcal/mol; energy change -18 kcal/mol

---

Reactions of Br.CC(=O)C1CS1
→ C[C@@](O)(Br)[C@@H]1CS1: activation energy 17 kcal/mol; energy change -9 kcal/mol
→ C1CS1.CC(=O)Br: activation energy 52 kcal/mol; energy change 0 kcal/mol
→ CBr.O[C]C1CS1: activation energy 98 kcal/mol; energy change 58 kcal/mol

---

Reactions of Br.C1CS1
→ SCCBr: activation energy 33 kcal/mol; energy change -19 kcal/mol
→ CSCBr: activation energy 66 kcal/mol; energy change -17 kcal/mol